Calculated reaction energies (electronic energies, gas phase; products apart; ±0.6 kcal/mol)

Reactions of CC(=O)/C(=C/S)OCSO
→ CC(=O)C1(CS)OCS1=O: energy change 13 kcal/mol
→ CC(=O)[C@@H]1OCSO[C@@H]1S: energy change 0 kcal/mol
→ CC(=O)C(C=S)OCSO: energy change 11 kcal/mol

* * *

Reactions of C=C=NCCCC(O)=S
→ C=C=NCCCC(=O)S: energy change -3 kcal/mol  ([1,3] hydrogen shift)
→ C=C=NCC/C=C(/O)S: energy change 16 kcal/mol  ([1,3] hydrogen shift)
→ C=C=NCCC.O=C=S: energy change -9 kcal/mol

* * *

Reactions of C=NC1(C)CN=CO1
→ CC1=NCN(C=O)C1: energy change -17 kcal/mol  ([3,3] sigmatropic shift)
→ C=NC(=C)C/N=C\O: energy change 19 kcal/mol
→ C=N.Cc1cnco1: energy change 11 kcal/mol
→ C=NC1CN=C(C)O1: energy change -2 kcal/mol  ([3,3] sigmatropic shift)
→ C=N/C(C)=C\NC=O: energy change -5 kcal/mol